Calculated reactions and barriers (electronic energies, gas phase; relative to separate molecules)

C#CC[CH:1]=[C:2]=O.[O+](=[O:3])[O-:4] → C#CC[CH:1]1[C:2](=O)[O:3]O[O:4]1 ([3+2] cycloaddition): formed C1-O4, C2-O3; energy change -301 ± 2 kJ/mol, Ea = 26 ± 2 kJ/mol

O=C=CC[C:1]#[CH:2].[O+](=[O:3])[O-:4] → O=C=CC[C:1]1=[CH:2][O:4]O[O:3]1 ([3+2] cycloaddition): formed C1-O3, C2-O4; energy change -265 ± 2 kJ/mol, Ea = 32 ± 2 kJ/mol

* * *

O=C(O)[CH:1]=[C:2]=O.[O+](=[O:3])[O-:4] → O=C(O)[CH:1]1[C:2](=O)[O:4]O[O:3]1 ([3+2] cycloaddition): formed C1-O3, C2-O4; energy change -239 ± 3 kJ/mol, Ea = 48 ± 2 kJ/mol

O=C=CC(=[O:1])[OH:2].[O+](=[O:3])[O-:4] → O=C=CC([O:1][O:3]O[OH:4])=[O:2] (addition): broken O2-H5; formed O1-O3, H5-O4; energy change 53 ± 2 kJ/mol, Ea = 80 ± 2 kJ/mol

* * *

O=[C:2]=[CH:1]C(F)(F)F.[O+](=[O:3])[O-:4] → O=[C:2]1[CH:1](C(F)(F)F)[O:4]O[O:3]1 ([3+2] cycloaddition): formed C1-O4, C2-O3; energy change -266 ± 3 kJ/mol, Ea = 55 ± 3 kJ/mol